Computed reactions, easiest found (gas phase, electronic energies; products apart; ±0.6 kcal/mol)

Reactant: C=CCC1NC=C1O
Product: C[C@@H]1C[C@H]2N[C@@H]1C2=O
Reaction energy: -25 kcal/mol
Barrier: 34 kcal/mol

Reactant: C=CCC1NC=C1O
Product: C=CC/C=C(\O)C=N
Reaction energy: -24 kcal/mol
Barrier: 34 kcal/mol

Reactant: C=CCC1NC=C1O
Product: O[C@@]12C=N[C@@H]1CCC2
Reaction energy: -28 kcal/mol
Barrier: 38 kcal/mol

Reactant: C=CCC1NC=C1O
Product: C=CC/C=C(/O)C=N
Reaction energy: -25 kcal/mol
Barrier: 38 kcal/mol

Reactant: C=CCC1NC=C1O
Product: C=CC[C@@H]1N[C@@H]2O[C@H]12
Reaction energy: 10 kcal/mol
Barrier: 61 kcal/mol

Reactant: C=CCC1NC=C1O
Product: C=CCCNC=C=O
Reaction energy: -8 kcal/mol
Barrier: 78 kcal/mol

Reactant: CSC(F)C(=C=O)NN
Product: CSC(F)C(=N)C(N)=O
Reaction energy: -58 kcal/mol
Barrier: 37 kcal/mol

Reactant: CSC(F)C(=C=O)NN
Product: C=S.NN/C(C=O)=C/F
Reaction energy: 20 kcal/mol
Barrier: 45 kcal/mol

Reactant: CSC(F)C(=C=O)NN
Product: C=S.NN/C(C=O)=C\F
Reaction energy: 18 kcal/mol
Barrier: 51 kcal/mol

Reactant: CSC(F)C(=C=O)NN
Product: CSC(F)/C(C=O)=N\N
Reaction energy: -21 kcal/mol
Barrier: 56 kcal/mol

Reactant: CSC(F)C(=C=O)NN
Product: CSC(F)C1=C(O)NN1
Reaction energy: 10 kcal/mol
Barrier: 71 kcal/mol

Reactant: CSC(F)C(=C=O)NN
Product: NN[C@@]1([C]O)CS[C@H]1F
Reaction energy: 40 kcal/mol
Barrier: 75 kcal/mol